Computed barriers and reaction energies (gas phase, no zero-point energy; reactants and products apart; closed-shell steps only)

reactant: C[S:1][CH:2](C)[O:3][OH:4]
product: C[S:1][O:3][CH:2](C)[OH:4]
bonds: broken S1-C2, O3-O4; formed S1-O3, C2-O4
barrier: 43.6 ± 0.5 kcal/mol
reaction energy: -47.7 ± 0.4 kcal/mol

reactant: CS[CH:1](C)[O:2][OH:3]
product: CS[C:1](C)=[O:2].[OH2:3]
bonds: broken C1-H4, O2-O3; formed O3-H4
barrier: 49.0 ± 2.1 kcal/mol
reaction energy: -66.3 ± 0.4 kcal/mol


reactant: CC1=[C:1](C)CC2=C(C2)[CH:2]1[Cl:3]
product: CC1=[CH:2]C2=C(C2)C[C:1]1(C)[Cl:3]
bonds: broken C2-Cl3; formed C1-Cl3
barrier: 35.1 ± 0.7 kcal/mol
reaction energy: -2.0 ± 0.7 kcal/mol


reactant: CC(Cl)[C:1]#C[NH2:2].Cc1co[nH]sn1[C:3]#[N:4]
product: Cc1co[nH]sn1[C:3]([C:1](=C=[NH:2])C(C)Cl)=[NH:4]
bonds: broken N2-H5; formed C1-C3, H5-N4
barrier: 25.8 ± 1.1 kcal/mol
reaction energy: -35.5 ± 1.1 kcal/mol


reactant: CC(/C(N)=C(/F)[SH:2])=[CH2:1]
product: CC(=C(N)C(F)=[S:2])[CH3:1]
bonds: broken S2-H3; formed C1-H3
barrier: 22.3 ± 0.6 kcal/mol
reaction energy: -10.8 ± 0.6 kcal/mol

reactant: CC(/C(N)=[C:2](/F)S)=[CH2:1]
product: CC1=C(N)[C:2](F)(S)[CH2:1]1
bonds: formed C1-C2
barrier: 41.0 ± 0.6 kcal/mol
reaction energy: 0.3 ± 0.6 kcal/mol

reactant: C=C(C)/C(N)=[C:1](/[F:2])[SH:3]
product: C=C(C)C(N)=[C:1]=[S:3].[FH:2]
bonds: broken C1-F2, S3-H4; formed F2-H4
barrier: 52.2 ± 0.6 kcal/mol
reaction energy: 13.8 ± 0.6 kcal/mol

reactant: C=[C:1](/C(N)=C(/F)[SH:3])[CH3:2]
product: C=[C:1]=C(N)C(F)=[S:3].[CH4:2]
bonds: broken C1-C2, S3-H4; formed C2-H4
barrier: 74.3 ± 0.6 kcal/mol
reaction energy: 24.6 ± 0.6 kcal/mol


reactant: C[N:2]([CH3:1])[O:3]C=[S:4]
product: C(=[O:3])[SH:4].C[N:2]=[CH2:1]
bonds: broken C1-H5, N2-O3; formed S4-H5
barrier: 31.3 ± 0.4 kcal/mol
reaction energy: -20.4 ± 0.4 kcal/mol

reactant: C[N:1](C)[O:2]C=[S:3]
product: C[N:1](C)[S:3]C=[O:2]
bonds: broken N1-O2; formed N1-S3
barrier: 34.2 ± 2.1 kcal/mol
reaction energy: -32.2 ± 0.4 kcal/mol

reactant: CN([CH3:1])[O:2][CH:3]=S
product: C[N+](=[CH2:1])[O-:2].S=[CH2:3]
bonds: broken C1-H4, O2-C3; formed C3-H4
barrier: 61.0 ± 0.4 kcal/mol
reaction energy: 28.4 ± 0.4 kcal/mol


reactant: CC(NS)[CH:3]=[O:4].S=[C:1]=C1S[NH:2]1
product: C[C@@H](NS)[C@@H:3]([C:1](=S)C1=[N:2]S1)[OH:4]
bonds: broken N2-H5; formed C1-C3, H5-O4
barrier: 15.7 ± 0.8 kcal/mol
reaction energy: -34.3 ± 0.8 kcal/mol


reactant: C/N=C(/C#[CH:2])C[N+](=O)[O-:1]
product: C[N-]C1=C=[CH:2][O:1][N+](=O)C1
bonds: formed O1-C2
barrier: 44.2 ± 2.1 kcal/mol
reaction energy: 42.0 ± 2.1 kcal/mol

reactant: C#C/C(=N/C)[CH2:1][N+](=O)[O-:2]
product: C#CC(=N/C)/[CH:1]=[N+](/[O-])[OH:2]
bonds: broken C1-H3; formed O2-H3
barrier: 60.5 ± 0.6 kcal/mol
reaction energy: 12.0 ± 0.6 kcal/mol


reactant: CC(C)[C:2](C)(C=[CH2:1])[O:3][CH3:4]
product: CC(C)/[C:2](C)=C/[CH3:1].[O:3]=[CH2:4]
bonds: broken C2-O3, C4-H5; formed C1-H5
barrier: 45.7 ± 0.4 kcal/mol
reaction energy: 8.7 ± 0.4 kcal/mol

reactant: CC(C)[C:2](C)(C=[CH2:1])[O:3][CH3:4]
product: CC(C)/[C:2](C)=C\[CH3:1].[O:3]=[CH2:4]
bonds: broken C2-O3, C4-H5; formed C1-H5
barrier: 50.2 ± 0.4 kcal/mol
reaction energy: 11.1 ± 0.4 kcal/mol

reactant: CO[C:2](C)(C=[CH2:1])[CH:3](C)[CH3:4]
product: CO/[C:2](C)=C/[CH3:1].C[CH:3]=[CH2:4]
bonds: broken C2-C3, C4-H5; formed C1-H5
barrier: 59.4 ± 0.4 kcal/mol
reaction energy: 19.3 ± 0.4 kcal/mol

reactant: C=[CH:1][C:2](C)(C(C)C)[O:3]C
product: C=[C:1]=[C:2](C)C(C)C.C[OH:3]
bonds: broken C1-H4, C2-O3; formed O3-H4
barrier: 77.4 ± 0.4 kcal/mol
reaction energy: 26.1 ± 0.4 kcal/mol


reactant: CC(C)(C)/C([CH2:1][C:3](C)=[CH2:4])=[N:2]\C
product: CC(C)(C)C(=[CH2:1])[NH:2]C.C[C:3]#[CH:4]
bonds: broken C1-C3, C4-H5; formed N2-H5
barrier: 66.3 ± 0.8 kcal/mol
reaction energy: 32.2 ± 0.8 kcal/mol

reactant: C/N=C(\C(C)(C)C)[CH2:1]C(C)=[CH2:2]
product: C/N=C(\C(C)(C)C)[CH:1]=C(C)[CH3:2]
bonds: broken C1-H3; formed C2-H3
barrier: 77.0 ± 0.8 kcal/mol
reaction energy: -1.7 ± 0.8 kcal/mol


reactant: O[NH:4][CH2:3][CH:2](C=[O:1])CCS
product: O[N:4]=[CH2:3].SCC/[CH:2]=C/[OH:1]
bonds: broken C2-C3, N4-H5; formed O1-H5
barrier: 41.4 ± 0.6 kcal/mol
reaction energy: 20.5 ± 0.6 kcal/mol

reactant: O=CC(CCS)[CH2:1][NH:2][OH:3]
product: O=CC(CCS)[CH:1]=[NH:2].[OH2:3]
bonds: broken C1-H4, N2-O3; formed O3-H4
barrier: 60.4 ± 0.6 kcal/mol
reaction energy: -24.9 ± 0.6 kcal/mol

reactant: O=[CH:1][CH:2](CC[SH:3])CNO
product: O=[CH:1][S:3]CC[CH2:2]CNO
bonds: broken C1-C2, S3-H4; formed C1-S3, C2-H4
barrier: 74.6 ± 0.7 kcal/mol
reaction energy: -6.4 ± 0.6 kcal/mol

reactant: O=[CH:1][CH:2](CCS)CN[OH:3]
product: O=[CH:1][O:3]NC[CH2:2]CCS
bonds: broken C1-C2, O3-H4; formed C1-O3, C2-H4
barrier: 80.3 ± 0.7 kcal/mol
reaction energy: -10.1 ± 0.6 kcal/mol

reactant: O=CC(C[NH:4]O)[CH2:1][CH2:2][SH:3]
product: O=CC(C[NH2+:4]O)/[CH:1]=[CH:2]\[S-:3].[H:5][H:7]
bonds: broken C1-H5, C2-H6, S3-H7; formed N4-H6, H5-H7
barrier: 83.0 ± 0.6 kcal/mol
reaction energy: 42.6 ± 0.6 kcal/mol


reactant: C[C:1](=[NH:2])[N:3](C)CCF
product: C[C:1]#[N:2].C[NH:3]CCF
bonds: broken C1-N3, N2-H4; formed N3-H4
barrier: 62.1 ± 0.6 kcal/mol
reaction energy: 12.1 ± 0.6 kcal/mol

reactant: CN(CCF)C([CH3:1])=[NH:2]
product: CN(CCF)C(=[CH2:1])[NH2:2]
bonds: broken C1-H3; formed N2-H3
barrier: 63.2 ± 0.6 kcal/mol
reaction energy: 9.0 ± 0.6 kcal/mol

reactant: CN(C[CH2:2][F:3])C(=N)[CH3:1]
product: CN1C[CH2:2][CH2:1]C1=N.[FH:3]
bonds: broken C1-H4, C2-F3; formed C1-C2, F3-H4
barrier: 93.5 ± 0.6 kcal/mol
reaction energy: -9.2 ± 0.6 kcal/mol

reactant: CN(CCF)[C:2]([CH3:1])=[NH:3]
product: CN(CCF)[C:2]#[N:3].[CH4:1]
bonds: broken C1-C2, N3-H4; formed C1-H4
barrier: 105.8 ± 0.6 kcal/mol
reaction energy: 15.3 ± 0.6 kcal/mol


reactant: CC(C)(C)/C([CH2:1][O:3][CH3:4])=[N:2]/C
product: CC(C)(C)C(=[CH2:1])[NH:2]C.[O:3]=[CH2:4]
bonds: broken C1-O3, C4-H5; formed N2-H5
barrier: 55.5 ± 0.7 kcal/mol
reaction energy: 8.7 ± 0.7 kcal/mol

reactant: CC(C)(C)/C(=N/[CH3:2])[CH2:1][O:3]C
product: CC(C)(C)C(N=[CH2:2])=[CH2:1].C[OH:3]
bonds: broken C1-O3, C2-H4; formed O3-H4
barrier: 70.3 ± 0.7 kcal/mol
reaction energy: 12.8 ± 0.7 kcal/mol

reactant: C/N=[C:2](/C(C)(C)C)[CH2:1][O:3]C
product: C/N=[C:2](/C(C)(C)C)[O+:3](C)[CH2-:1]
bonds: broken C1-C2; formed C2-O3
barrier: 91.6 ± 0.8 kcal/mol
reaction energy: 86.7 ± 0.7 kcal/mol